Isomers, calculated energies in kcal/mol (electronic energies, gas phase; best shapes found; ±0.5 kcal/mol)

C=CC#CC(=N)O < N=CC#C/C=C/O < N=C=C=C=CCO < N=CC#CC1CO1 < OCC=C=C1C=N1
0, 10, 28, 31, 52

C/C=C(\Br)C(C)=N < C=C/C(Br)=C(\C)N < C=C(N)/C=C(/C)Br ≈ C=C(N)/C(Br)=C/C < CC1CC(N)=C1Br < CC=C=C(N)CBr < CCC1(Br)CC1=N
0, 1, 5, 5, 9, 19, 26

O=C(CO)CCl < O=CC(Cl)CO < O/C=C(/Cl)CO < OCC1(Cl)CO1 < [CH2-]/[O+]=C(/Cl)CO
0, 3, 11, 22, 71

N#CC(O)PC=N < N=CP1C(=N)C1O < OC=C=NNC=P
0, 28, 51

C=C(F)C(CC)C(C)=O < C=C(F)/C(CC)=C(/C)O < CCC1=C(F)COC1C < C=C(O)C(CC)C(=C)F
0, 6, 8, 12

C=C1CN=C1C=O < C#C/C(C=O)=N\C ≈ C=C=C(C=O)N=C < C#C/C(=C\O)N=C < C=NC1=COC1=C
0, 8, 8, 10, 20

CC1=C([SiH3])CCO1 < C/C=C(/[SiH3])C(C)=O < C=C/C([SiH3])=C(/C)O < C=C(O)/C([SiH3])=C\C
0, 1, 8, 12

C[C@@](Cl)(C=O)[C@H](Cl)N=O < CC1(Cl)CO[N+]([O-])=C1Cl < CC1(Cl)COON=C1Cl < C/C(COCl)=C(\Cl)N=O
0, 15, 34, 51

Cc1cccn1C < CC1(C)C=CC=N1 ≈ CC1=NC=CC1C < C[C@@]12C[C@@H]1C=CN2 < [C-]#[N+]C(C)(C)C=C < CC1(C)C=C[C]N1
0, 9, 9, 26, 31, 44

CC1=N[C@@H](C)C[C@@H]1C < C/C=C/C(C)C(C)=N < CC[C@@H]1N=C(C)[C@@H]1C
0, 17, 23